Calculated reactions, lowest barriers found (electronic energies, gas phase; products apart; from a machine-learned potential, ±0.6 kcal/mol)

From C=C(C)CN1CCNC1

| product | barrier (kcal/mol) | reaction energy (kcal/mol) |
|---|---|---|
| C1=NCNC1.C=C(C)C | 53.6 | 8.4 |
| C=NCCNCC(=C)C | 63.4 | 10.3 |
| C=C(C)CN1[CH-]C[NH2+]C1 | 81.6 | 72.6 |
| C=NC/C=N/CC(=C)C.[H][H] | 88.4 | 38.6 |
| CC1CN2CCN(C1)C2 | 99.9 | -11.2 |
| C[C@@H]1C[C@@H]2CN(CN2)C1 | 100.3 | -17.6 |
| C=NCN(C)CC(=C)C | 111.1 | 13.0 |

From N=C(CF)/C(=C/Cl)CN

| product | barrier (kcal/mol) | reaction energy (kcal/mol) |
|---|---|---|
| C=N.NC(=C=CCl)CF | 54.7 | 40.5 |
| N=C(CF)C1(CCl)CN1 | 79.5 | 7.9 |
| NCC(=C\Cl)/C(N)=C\F | 85.6 | 4.4 |
| CF.N#C/C(=C/Cl)CN | 86.2 | 8.8 |
| N#CCF.NC/C=C\Cl | 103.6 | 15.1 |